Isomers, calculated energies in kJ/mol (gas phase, no zero-point energy; best shapes found; from a machine-learned potential, ±2 kJ/mol)

O=C(Br)N(Cl)CC(O)S  0
OO[C@@]1(Br)[C@H](S)CN1Cl  333
CN(Cl)C(Br)(C=S)OO  348

NC(P)c1ncco1  0
P=CNC1=NCCO1  11
NC1(C=P)N=CCO1  59
P[C@@H]1N[C@]12N=CCO2  123
O=CC/N=C1/NC1P  188
OC/C=N\C1=NC1P  217